Ring closure (ring of 6), calculated (gas phase, electronic energies; closed-shell steps only; machine-learned potential, ±0.6 kcal/mol)

(barrier; kcal/mol)
C/C=C(\Cl)OC(F)CN>>C[C@H]1[NH2+]C[C@H](F)O[C-]1Cl  61
CCC(=N)C#C/C=C\O>>CCC1=C=C=CC(O)N1  57
C#CCCO[O-]>>[C-]1=COOCC1  19
C=CC1=C(N=C)SNC1>>C1=C2CNSC2=NCC1  25
C=CCCO[O-]>>[CH-]1CCOOC1  20